Computed activation energies (gas phase, electronic energies; relative to separate molecules; closed-shell steps only; from a machine-learned potential)

# CC/C(CCO)=C(\C)Br
  C=C(CC)C(C)Br.C=O   barrier 196 ± 3 kJ/mol  (loss of formaldehyde)
  Br.C=C=C(CC)CCO   barrier 245 ± 3 kJ/mol  (loss of hydrogen bromide)
  CC[C@]1([C@H](C)Br)CCO1   barrier 294 ± 3 kJ/mol
  C.C=C(Br)C(=C)CCO   barrier 339 ± 9 kJ/mol  (loss of methane)
  C=O.CC/C(C)=C(\C)Br   barrier 379 ± 3 kJ/mol  (loss of formaldehyde)
# CC/C(O)=N/C(=O)CN
  CCC(=O)/N=C(\O)CN   barrier 20 ± 3 kJ/mol  ([1,5] hydrogen shift)
  NC/C(O)=N/C1(O)CC1   barrier 254 ± 3 kJ/mol
  C=N.CCC(O)N=C=O   barrier 285 ± 3 kJ/mol
  C/C=C(/O)NC(=O)CN   barrier 295 ± 3 kJ/mol  ([1,3] hydrogen shift)
# CC#C/C(F)=C\O
  CC=C=C(F)C=O   barrier 167 ± 2 kJ/mol  ([1,5] hydrogen shift)
  C=C=C=C(F)CO   barrier 325 ± 2 kJ/mol  ([1,5] hydrogen shift)
  C=C=C=C=CO.F   barrier 360 ± 2 kJ/mol  (loss of hydrogen fluoride)
# COC1=C=C(N)C(C)=N1
  COC1=CC(=N)C(C)=N1   barrier 157 ± 3 kJ/mol  ([1,3] hydrogen shift)
  C=C1N=C(OC)C=C1N   barrier 308 ± 3 kJ/mol  ([1,5] hydrogen shift)
# N[C@]12N[C@H](CO1)CC2=O
  NC1=NC(CO)CC1=O   barrier 168 ± 3 kJ/mol
  N=C1NC(CO)CC1=O   barrier 175 ± 3 kJ/mol
  N=C1[NH2+]C(C[O-])CC1=O   barrier 306 ± 3 kJ/mol
  N=C1NC(C[C]O)CO1   barrier 313 ± 3 kJ/mol
  O[C@@]12C[C@H]3CO[C@@]1(N3)N2   barrier 325 ± 3 kJ/mol
  N=C1OCC(N)CC1=O   barrier 328 ± 3 kJ/mol
  NC1(N)OC=CCC1=O   barrier 340 ± 3 kJ/mol
  N[C@@]12N[C@@H](C=C1O)CO2   barrier 347 ± 3 kJ/mol  ([1,3] hydrogen shift)
  C=C(O)C1(N)NC=CO1   barrier 377 ± 3 kJ/mol
# C[C@H]1CC(F)=C(Br)C[C@H]1O
  C=C(Br)[C@@H](F)C[C@H](C)C=O   barrier 276 ± 3 kJ/mol
  CC1C=CC(Br)=C(F)C1.O   barrier 284 ± 3 kJ/mol  (loss of water)
  C[C@H]1C[C@@]2(F)O[C@@H]1C[C@H]2Br   barrier 310 ± 3 kJ/mol
  C/C(Br)=C(/F)CC(C)C=O   barrier 374 ± 3 kJ/mol
  CCC/C(F)=C(/Br)CC=O   barrier 390 ± 3 kJ/mol
# CCC(=N)/N=N/C(O)=S
  CCC(=N)/N=N/C(=O)S   barrier 138 ± 3 kJ/mol  ([1,3] hydrogen shift)
  CCC1=NN=C(O)SN1   barrier 140 ± 9 kJ/mol  (ring closure (ring of 6))
# F/C(Cl)=C1/CN1.O=c1[nH]c(Br)no1
  O[C@]1([C@](F)(Cl)C2=NC2)NC(Br)=NO1   barrier 139 ± 4 kJ/mol  (addition)
# C=CC(C)(C)/N=N/C
  C=NN1C(C)C1(C)C   barrier 265 ± 2 kJ/mol
  C=CC(C)(C)NN=C   barrier 274 ± 2 kJ/mol  ([1,3] hydrogen shift)
# CCSC#CC(CN)CF
  C=C.NCC(C=C=S)CF   barrier 177 ± 3 kJ/mol  (loss of ethylene)
  C=C(C#CSCC)CF.N   barrier 240 ± 3 kJ/mol  (loss of ammonia)
  CCC(=C=S)C(CN)CF   barrier 257 ± 3 kJ/mol  ([1,3] shift of a group)
  CCSC(=C=CCF)CN   barrier 265 ± 3 kJ/mol  ([1,3] shift of a group)
  C#CSCC.NC/C=C\F   barrier 475 ± 3 kJ/mol
# CN(N)[PH]#[N+]S[BH2-]C1=CCCC1
  CN(N)/P=N/SBC1CCCC1   barrier 55 ± 4 kJ/mol
  CN(N)[PH]12[N+]#[SH]1[BH-]2C1=CCCC1   barrier 64 ± 4 kJ/mol
  CN(N)PN[S+]1[BH2-]C12C=CCC2   barrier 80 ± 4 kJ/mol
  CN(N)[PH]#[N+]SC1=CCCC[BH2-]1   barrier 286 ± 13 kJ/mol
# OC(S)C/N=N/CF
  C=NNCF.O=CS   barrier 137 ± 2 kJ/mol
  FC/N=N/CC=S.O   barrier 169 ± 2 kJ/mol  (loss of water)
  O=CC/N=N/CF.S   barrier 211 ± 2 kJ/mol  (loss of hydrogen sulfide)
  O/C=C/N=N/CF.S   barrier 265 ± 2 kJ/mol  (loss of hydrogen sulfide)